[4+2] cycloaddition, calculated reaction energy and barrier (gas phase, electronic energies; relative to separate molecules; ±0.9 kcal/mol)

reaction energy, barrier in kcal/mol
C=C/C=C\OC.CC(=O)C[SiH2]Cl>>CO[C@@H]1C=CC[C@@](C)(C[SiH2]Cl)O1  -24.9  28.8
C=CC(=C)OC.Cl[SiH2]Cc1ccccc1>>C=C[C@@]1(OC)C[C@H]2C=C[C@]1(C[SiH2]Cl)C=C2  13.0  45.6
C=CC(=C)OC.O=C(O)[SiH2]Cl>>COC1=CCC(O)([SiH2]Cl)OC1  -8.0  35.9
C=CC=C.Cl[SiH2]c1ccccc1>>Cl[SiH2]C1=CC=C[C@@H]2CC=CC[C@H]12  -10.5  37.0
N#C[SiH2]Cl.Nc1ccccc1>>NC1=C[C@@H]2C=C[C@H]1N=C2[SiH2]Cl  29.1  45.2
Cl[SiH2]c1cccs1.Nc1ccccc1>>N[C@@]12C=CC=C[C@@H]1[C@H]1C=C[C@]2([SiH2]Cl)S1  32.1  53.1